Easiest reactions found, calculated (electronic energies, gas phase; relative to separate molecules; products apart, ions in contact; closed-shell steps only)

CNC[C@@](F)(SS)[C@@H](C)F

| product | barrier (kJ/mol) | reaction energy (kJ/mol) |
|---|---|---|
| CN/C=C(\SS)C(C)F.F | 259 ± 3 | 17 ± 3 |
| CNC/C(SS)=C(/C)F.F | 285 ± 3 | 51 ± 3 |
| CNC/C(F)=C(\C)F.SS | 287 ± 3 | 114 ± 3 |
| C=[NH+]C[C@@](F)(S)[C@@H](C)F.[SH-] | 298 ± 9 | 289 ± 9 |
| C.C[C@@H](F)[C@@](F)(C=N)SS | 376 ± 9 | 44 ± 3 |

---

O=CN1CO1.O[C@@H]1C[C@H](F)O1

| product | barrier (kJ/mol) | reaction energy (kJ/mol) |
|---|---|---|
| O[C@H](O[C@@H]1C[C@H](F)O1)N1CO1 | 160 ± 3 | -52 ± 3 |